Isomers by computed energy, kJ/mol (electronic energies, gas phase; best shapes found; machine-learned potential)

isomer,energy
C/C=C1/C=CC=N1,0
C=C/C=N\C#CC,175 ± 2
CC1=C=NC=CC1,204 ± 2
C=C[C]NC#CC,348 ± 2

isomer,energy
C=C/C=N\Cc1ccccc1,0
C(=N/C1CC1)/c1ccccc1,21 ± 3
C1=C[C@@H]2C[C@H]3C=NCC2=C[C@@H]13,159 ± 3

isomer,energy
C/C=C\N=C=O,0
C=C1CN=CO1,55 ± 2
C=C/C=N\C=O,79 ± 2
C=C=C/N=C\O,161 ± 2

isomer,energy
O=CC#C/C=C\C(=O)O,0
O=C=CC=C=C(O)C=O,62 ± 2
O=CC1=C=CCC(=O)O1,96 ± 2
O=CC1=C=CC=C(O)O1,136 ± 2

isomer,energy
CC(=O)C/C=C\N=C/O,0
C=N/C=C\C(O)C(C)=O,56 ± 3
CC(=O)/C=C/C=N\CO,57 ± 3
C=C(O)/C=C/C=N\CO,96 ± 3
CC(O)=C=C/C=N\CO,160 ± 3

isomer,energy
C[C@@H]1N2CC(C2)[C@@]1(C)S,0
CCN1CC(C(C)=S)C1,3 ± 3
CC(=S)C(C)N1CCC1,3 ± 3

isomer,energy
C/C(C=O)=C1\CCN1,0
C=NC(=C)C(C)C=O,22 ± 2
CC(C=O)C1=NCC1,29 ± 2
C/C(=C\O)C1=NCC1,33 ± 2
C/C(=C/O)C1=NCC1,39 ± 2
C[C@@H]1C2=CCN2[C@@H]1O,210 ± 2

isomer,energy
CC1OCCCC1(C)C,0
CCC(C)(C)CCC=O,22 ± 2
C=CC(C)(C)CCCO,74 ± 2

isomer,energy
O=CCCCOC=O,0
CCC(C=O)OC=O,2 ± 1
O=CO[C@@H]1CC[C@@H]1O,48 ± 1
O[C@@H]1O[C@H]2CC[C@H]2O1,72 ± 1

isomer,energy
CC(=O)N/N=C/C=C/C(F)F,0
CC(=O)NN/C=C\C=C(F)F,48 ± 3
C/C([O-])=N/[NH+]=C/C=C/C(F)F,51 ± 3
C=C(O)N/N=C/C=C/C(F)F,85 ± 3